Lowest calculated barriers found (gas phase, no zero-point energy; reactants and products apart; closed-shell steps only; from a machine-learned potential)

reaction, barrier, reaction energy (kcal/mol)
CC(=O)NC(C)=O.CP(C)C >> CC(=O)N(C)C(C)=O.CPC  104.7 ± 2.2  14.5 ± 0.8